Computed reactions, easiest found (gas phase, no zero-point energy)

Reactions of N#CNC=C=N
- N#C/C=[NH+]\[C-]=N: activation energy 35.1 ± 0.4 kcal/mol, ΔE 23.1 ± 2.0 kcal/mol  ([1,6] hydrogen shift)
- N#CC(=N)C=N: activation energy 51.6 ± 2.1 kcal/mol, ΔE -21.4 ± 0.4 kcal/mol  ([1,3] shift of a group)
- N#C/N=C/C=N: activation energy 60.4 ± 2.1 kcal/mol, ΔE -16.0 ± 0.4 kcal/mol  ([1,3] hydrogen shift)
- C#CNN=C=N: activation energy 60.8 ± 0.4 kcal/mol, ΔE 41.1 ± 0.4 kcal/mol  ([3,3] sigmatropic shift)
- N#CNC1C=N1: activation energy 62.7 ± 0.5 kcal/mol, ΔE 10.2 ± 0.4 kcal/mol
- N#CCN=C=N: activation energy 64.3 ± 0.5 kcal/mol, ΔE -24.2 ± 0.4 kcal/mol